Easiest reactions found, calculated (gas phase, electronic energies; reactants and products apart; closed-shell steps only)

From CC(C)/C(=C/N)CC=N

| product | reaction energy (kcal/mol) | barrier (kcal/mol) |
|---|---|---|
| C=C(C=N)C(C)C.C=N | +25.6 ± 0.6 | 65.1 ± 0.7 |
| C#N.C/C(=C\N)C(C)C | +11.0 ± 0.6 | 99.9 ± 0.7 |

---

From C#[N+][O-].N#C/C=C/CC#N

| product | reaction energy (kcal/mol) | barrier (kcal/mol) |
|---|---|---|
| N#C/C=C/Cc1ncno1 | -53.2 ± 0.7 | 15.2 ± 0.7 |

---

From NCC(S)c1ccccc1

| product | reaction energy (kcal/mol) | barrier (kcal/mol) |
|---|---|---|
| C=N.S/C=C1/C=CC=CC1 | +50.5 ± 0.7 | 66.1 ± 0.7 |
| C=N.S/C=C1\C=CC=CC1 | +53.4 ± 0.7 | 66.9 ± 0.7 |
| NCC=S.c1ccccc1 | +24.8 ± 0.7 | 71.5 ± 2.1 |
| CN.S=Cc1ccccc1 | +20.4 ± 0.7 | 74.5 ± 0.7 |
| N[C@@H]1[C@@H](S)C12C=CCC=C2 | +38.6 ± 0.7 | 88.3 ± 0.8 |

---

From C=CC#N.O=P(O)(O)O

| product | reaction energy (kcal/mol) | barrier (kcal/mol) |
|---|---|---|
| N#CCCOP(=O)(O)O | -15.8 ± 0.6 | 28.2 ± 0.6 |
| CC(C#N)OP(=O)(O)O | -11.2 ± 0.6 | 33.8 ± 0.6 |
| OP1(O)(O)N=C=CCO1 | +49.9 ± 0.6 | 52.4 ± 0.6 |
| C=C=C=NP(O)(O)(O)O | +48.4 ± 0.6 | 52.9 ± 0.7 |

---

From CC(C)/C=C\C#N.N

| product | reaction energy (kcal/mol) | barrier (kcal/mol) |
|---|---|---|
| CC(C)C(N)CC#N | -14.1 ± 0.6 | 42.7 ± 0.6 |
| CC(C)C(N)C=C=N | +13.7 ± 0.6 | 47.5 ± 0.6 |
| CC(C)/C=C\C(=N)N | -5.4 ± 0.6 | 59.8 ± 0.6 |
| CC(C)CC(N)C#N | -12.4 ± 0.6 | 64.1 ± 0.6 |

---

From C1=CCC=C1.N#C/C=C/c1ccncc1

| product | reaction energy (kcal/mol) | barrier (kcal/mol) |
|---|---|---|
| N#C/C=C/C1=C[C@@H]2[C@H]3C=C[C@H](C3)N2C=C1 | +7.7 ± 1.1 | 35.2 ± 1.1 |

---

From C=C(N)C(C)OCC

| product | reaction energy (kcal/mol) | barrier (kcal/mol) |
|---|---|---|
| C/C=C(\C)N.CC=O | +5.8 ± 0.6 | 52.3 ± 0.6 |
| CCOC(C)C(C)=N | -4.6 ± 0.6 | 63.7 ± 0.6 |
| C=CC(=C)N.CCO | +16.1 ± 0.6 | 67.6 ± 0.6 |
| C=C.C=C(N)C(C)O | +17.2 ± 0.6 | 72.8 ± 0.6 |
| C=C([NH3+])[C-](C)OCC | +62.2 ± 0.6 | 78.5 ± 0.6 |
| [CH-]=C([NH3+])C(C)OCC | +74.9 ± 0.6 | 79.2 ± 0.6 |

---

From C=C(C)/C=C/C#N.O

| product | reaction energy (kcal/mol) | barrier (kcal/mol) |
|---|---|---|
| C=C(C)C(O)CC#N | -7.9 ± 0.6 | 55.0 ± 0.6 |
| CC(C)(O)/C=C/C#N | -11.1 ± 0.6 | 58.0 ± 0.6 |
| CC(/C=C/C#N)CO | -5.2 ± 0.6 | 59.0 ± 0.6 |
| CC(C)=CC(O)C#N | -3.7 ± 0.6 | 61.0 ± 0.6 |
| C=C(C)CC(O)C#N | -5.2 ± 0.6 | 65.7 ± 0.6 |
| C/C(=C\CC#N)CO | -5.0 ± 0.6 | 76.7 ± 0.6 |